Lowest calculated barriers found (electronic energies, gas phase; relative to the pair in contact; products in contact; ±0.04 eV)

{"reactant": "C=[N+]([O-])[O-].COC(=O)/C=C/S(C)(=O)=O", "reactions_ev": [{"product": "COC(=O)C(C=S(C)(=O)[O-])C[N+](=O)[O-]", "barrier": 0.2, "reaction_energy": -0.52, "type": "addition"}, {"product": "CO/C([O-])=C/C(C[N+](=O)[O-])S(C)(=O)=O", "barrier": 0.3, "reaction_energy": -0.86, "type": "addition"}, {"product": "C=S(=O)([O-])/C=C/C(=O)OC.C[N+](=O)[O-]", "barrier": 0.97, "reaction_energy": 0.42, "type": "hydrogen transfer between molecules"}]}